Lowest calculated barriers found (gas phase, no zero-point energy; products apart; closed-shell steps only)

reaction, barrier, reaction energy (kJ/mol)
C[C@]12O[C@H](CCC1=O)[C@]2(C)F>>C=C1[C@H]2CCC(=O)[C@]1(C)O2.F,265 ± 3,+92 ± 3
C[C@]12O[C@H](CCC1=O)[C@]2(C)F>>C[C@]1(F)C=CCC(=O)[C@]1(C)O,281 ± 3,-47 ± 3
C[C@]12O[C@H](CCC1=O)[C@]2(C)F>>C[C@]12O[C@H](CC=C1O)[C@]2(C)F,303 ± 3,+53 ± 3
C[C@]12O[C@H](CCC1=O)[C@]2(C)F>>C=C1[C@H](O)CCC(=O)[C@@]1(C)F,360 ± 3,-17 ± 3
N[C@]1(F)C(Cl)=C[C@@H]2O[C@@H]21>>N/C(F)=C(Cl)\C=C/C=O,157 ± 3,-27 ± 3
N[C@]1(F)C(Cl)=C[C@@H]2O[C@@H]21>>F.N=C1C(Cl)=C[C@@H]2O[C@H]12,171 ± 3,+57 ± 3
N[C@]1(F)C(Cl)=C[C@@H]2O[C@@H]21>>N[C@@]1(F)[C@@H]2C=C[C@@]1(Cl)O2,204 ± 3,+71 ± 3
N[C@]1(F)C(Cl)=C[C@@H]2O[C@@H]21>>NC1(F)CC(=O)C=C1Cl,271 ± 9,-142 ± 3